Easiest reactions found, calculated (gas phase, no zero-point energy; products apart; closed-shell steps only)

reaction, barrier, reaction energy (kJ/mol)
C=C(C)C1(CO)CC1>>C=O.CC(C)=C1CC1,211 ± 1,+123 ± 1
C=C(C)C1(CO)CC1>>CC1(C)OCC12CC2,286 ± 2,+31 ± 2
C=C(C)C1(CO)CC1>>CC1(C)C(O)C12CC2,313 ± 2,+59 ± 1
C=C(C)C1(CO)CC1>>CC1COCC12CC2,335 ± 1,-19 ± 1
Nc1ccc(CBCCO)cc1>>C=O.CBCc1ccc(N)cc1,364 ± 4,+72 ± 4
Nc1ccc(CBCCO)cc1>>N=C1C=CC(CBCCO)=CC1,377 ± 9,+116 ± 4
CC/C(S)=C(\N)O>>CCC(S)C(N)=O,145 ± 2,-76 ± 2
CC/C(S)=C(\N)O>>CCC(=S)C(N)=O.[H][H],232 ± 2,+56 ± 2
CC/C(S)=C(\N)O>>C.C=C(S)C(=N)O,286 ± 2,+56 ± 2